Lowest calculated barriers found (gas phase, electronic energies; relative to separate molecules; from a machine-learned potential, ±3 kJ/mol)

product, barrier, reaction energy (kJ/mol)

Start: CC(=O)Cc1ccccc1.c1ccoc1
CC(=O)CC1=C[C@@H]2C=C[C@H]1[C@H]1C=CO[C@@H]21	180	57
CC(=O)CC1=CCC=CC1c1ccco1	249	30
O=C(Cc1ccccc1)CC1C=CCO1	251	-14